Easiest reactions found, calculated (electronic energies, gas phase; relative to separate molecules; machine-learned potential, ±0.04 eV)

Reactions of C=C=NC#CCl.S=C1CN=CO1
  C=C1N=C=C(Cl)C2(CN=CO2)S1   reaction energy -1.34 eV, barrier 0.51 eV  ([4+2] cycloaddition)
  C=C=N/C=C(\Cl)C1N=CC(=S)O1   reaction energy -2.17 eV, barrier 1.46 eV  (addition)
  C=C(NC#CCl)C1N=CC(=S)O1   reaction energy -1.41 eV, barrier 1.52 eV  (addition)